Calculated reactions (electronic energies, gas phase; closed-shell steps only; machine-learned potential, ±0.03 eV)

Reactions of C=CN(C)C(C)(O)C=C

| product | barrier (eV) |
|---|---|
| C/N=C/CC/C=C(/C)O | 1.67 |
| C=CC(C)=O.C=CNC | 1.81 |
| C=C.C=CN(C)C(C)=O | 3.11 |
| C=CC1(C)OCCN1C | 3.51 |
| C[C@H]1C=CN(C)[C@@]1(C)O | 3.85 |

Reactions of CCC(=C=CBr)C#N

| product | barrier (eV) |
|---|---|
| C=C.N#CC#CCBr | 2.52 |
| C=C.N=C=C=C=CBr | 3.23 |
| CCC(=C=N)C#CBr | 3.55 |